Calculated reaction energies (electronic energies, gas phase; reactants and products apart; from a machine-learned potential)

BC(C)(C)C.C=C1[C]N=CC1
- C=C1CC=NC1BC(C)(C)C: ΔE = -4.14 ± 0.09 eV  (addition)
- CC(C)(C)BCC1[C]N=CC1: ΔE = -1.39 ± 0.09 eV  (addition)
- BC(C)(C)CC1N=CCC1=C: ΔE = -3.98 ± 0.09 eV  (addition)
C=C/C=C(\C(=O)C(=O)O)C(C)(C)C
- CC(C)(C)C1=C(C(=O)O)OCC=C1: ΔE = -0.05 ± 0.02 eV  (ring closure (ring of 6))
- CC(C)(C)C1=CCCOC(=O)C1=O: ΔE = -0.22 ± 0.02 eV
C=C(CN)N(C)C=N
- C#N.C/N=C(/C)CN: ΔE = +0.63 ± 0.02 eV  (loss of hydrogen cyanide)
- C=C1CNC(N)N1C: ΔE = -0.23 ± 0.02 eV
- C=C(CNC=N)NC: ΔE = -0.07 ± 0.02 eV
- CN(C=N)C1(C)CN1: ΔE = +0.45 ± 0.02 eV
- CN(C=N)[C@H]1C[C@H]1N: ΔE = +0.47 ± 0.02 eV
- C=CN(C)C=N.C=N: ΔE = +1.08 ± 0.02 eV
C=CB(C)CC=N
- C=C[BH-](C)CC#[NH+]: ΔE = +1.56 ± 0.02 eV  ([1,3] hydrogen shift)
- C=CC1CB(C)N1: ΔE = -0.93 ± 0.02 eV
- C=CB(C)/C=C\N: ΔE = -0.27 ± 0.02 eV  ([1,3] hydrogen shift)
- C=CB1CC(C)N1: ΔE = -0.95 ± 0.02 eV
- CB1CC=NCC1: ΔE = -0.63 ± 0.02 eV
- C#N.C=CB(C)C: ΔE = +0.36 ± 0.02 eV  (loss of hydrogen cyanide)
C=C/C=C\C(=O)F
- FC1=CC=CCO1: ΔE = +0.60 ± 0.02 eV  (ring closure (ring of 6))
- O=C(F)C1C=CC1: ΔE = +0.54 ± 0.02 eV  (ring closure (ring of 4))
- O=C=C/C=C\CF: ΔE = +0.94 ± 0.02 eV  ([1,5] shift of a group)
- C=C=C/C=C(\O)F: ΔE = +1.45 ± 0.02 eV  ([1,5] hydrogen shift)
- F[C@]12CC=C[C@H]1O2: ΔE = +1.01 ± 0.02 eV
- O=C1C=CC(F)C1: ΔE = -0.15 ± 0.02 eV
- F.O=C1C=CC=C1: ΔE = +0.64 ± 0.02 eV  (loss of hydrogen fluoride)
- O=C=C/C=C/CF: ΔE = +0.88 ± 0.02 eV  ([1,5] shift of a group)
C=C=C(C(=C)S)C(C)O
- C=C[C@]1([C@@H](C)O)SC1=C: ΔE = -0.32 ± 0.03 eV
- C=C=C=C(C)S.CC=O: ΔE = +0.91 ± 0.03 eV  (loss of acetaldehyde)
- C=C=C(C(C)=S)C(C)O: ΔE = -0.38 ± 0.03 eV  ([1,3] hydrogen shift)
- C=C=C1[C@@H](C)OC[C@H]1S: ΔE = -0.28 ± 0.03 eV
- C#C/C(=C(/C)S)C(C)O: ΔE = -0.10 ± 0.03 eV  ([1,5] hydrogen shift)
- C=C=CC(=C)S.CC=O: ΔE = +0.59 ± 0.03 eV  (loss of acetaldehyde)
C=C1[C@H]2CS[C@@H]1[C@@H](Cl)N2
- C=C1[C@H]2CS[C@@H]1C=N2.Cl: ΔE = +0.65 ± 0.03 eV  (loss of hydrogen chloride)
- C=C1[C@H]2CS[C@H](N2)[C@@H]1Cl: ΔE = -0.10 ± 0.03 eV
- Cl[C@H]1NCC2=CCS[C@@H]21: ΔE = -0.03 ± 0.03 eV  ([1,3] shift of a group)
- CC1=C[C@@H](Cl)N[C@@H]1C=S: ΔE = +0.22 ± 0.03 eV
- CC1=CSCC1/N=C/Cl: ΔE = +0.12 ± 0.03 eV
- C[C@@]12[C@H]3CS[C@@H]1[C@@H](Cl)N32: ΔE = +1.00 ± 0.03 eV
C#C[C@]1(F)C(=C)CC[C@@H]1O
- C=C=C(F)C(=C)CCC=O: ΔE = +0.26 ± 0.03 eV
- C#CCCC(O)C(F)=C=C: ΔE = +1.36 ± 0.03 eV
- C=C1CC[C@@H]2OC=C[C@]12F: ΔE = -1.26 ± 0.03 eV
- C#C[C@@]1(F)[C@@H]2CC[C@@]1(C)O2: ΔE = +0.49 ± 0.03 eV
- C#CC1(F)C=CCC1=C.O: ΔE = +0.62 ± 0.03 eV  (loss of water)
- C=C1CC[C@@H]2OC(=C)[C@]12F: ΔE = -0.28 ± 0.03 eV
- C#CC(F)C(=C)CCC=O: ΔE = +0.45 ± 0.03 eV